Calculated reaction path (electronic energies, gas phase; machine-learned potential, ±3 kJ/mol)

COC[C@H]1C[C@@H](O)CCO1 → COCC1C=CCCO1.O (loss of water)

Start (Å)
C 3.30 -0.13 1.92
O 1.93 0.02 1.61
C 1.56 -0.78 0.51
C 0.08 -0.55 0.25
C -0.22 0.88 -0.14
C -1.69 1.03 -0.49
O -1.99 2.32 -1.02
C -2.07 0.01 -1.53
C -1.67 -1.38 -1.06
O -0.28 -1.45 -0.78
H 3.93 0.17 1.08
H 3.51 0.50 2.77
H 3.53 -1.17 2.17
H 2.13 -0.51 -0.38
H 1.73 -1.84 0.73
H -0.48 -0.80 1.17
H 0.38 1.14 -1.02
H 0.07 1.55 0.67
H -2.29 0.86 0.41
H -1.70 2.98 -0.39
H -3.14 0.05 -1.73
H -1.55 0.25 -2.46
H -2.24 -1.66 -0.17
H -1.86 -2.13 -1.83

Saddle point (Å), 313 kJ/mol above the start
C 3.43 -0.00 1.57
O 2.02 -0.05 1.54
C 1.55 -0.72 0.40
C 0.03 -0.71 0.45
C -0.54 0.69 0.42
C -1.72 0.95 -0.34
O -0.76 2.04 -1.60
C -2.28 -0.12 -1.23
C -1.80 -1.49 -0.76
O -0.40 -1.49 -0.65
H 3.82 0.53 0.69
H 3.72 0.52 2.47
H 3.85 -1.01 1.58
H 1.88 -0.22 -0.51
H 1.90 -1.76 0.38
H -0.27 -1.22 1.38
H -0.12 1.48 -0.62
H -0.40 1.26 1.32
H -2.38 1.74 -0.02
H -0.89 2.99 -1.44
H -3.37 -0.07 -1.22
H -1.95 0.04 -2.25
H -2.25 -1.75 0.21
H -2.07 -2.26 -1.48

Product (Å), 46 kJ/mol from the start
C 3.25 0.25 1.55
O 1.86 0.05 1.60
C 1.40 -0.61 0.44
C -0.10 -0.80 0.58
C -0.82 0.51 0.69
C -1.90 0.79 -0.06
O 0.53 1.82 -2.14
C -2.47 -0.22 -1.01
C -1.91 -1.59 -0.69
O -0.50 -1.54 -0.55
H 3.53 0.88 0.70
H 3.54 0.74 2.47
H 3.79 -0.70 1.47
H 1.61 -0.03 -0.46
H 1.87 -1.60 0.34
H -0.29 -1.38 1.49
H -0.03 1.53 -1.41
H -0.43 1.22 1.40
H -2.38 1.76 0.03
H 0.68 2.75 -1.96
H -3.56 -0.23 -0.92
H -2.23 0.06 -2.04
H -2.35 -1.97 0.24
H -2.11 -2.30 -1.48

Bond lengths, start to saddle to product (Å; atoms in order): C5–H17 1.09, 1.37, 2.46; C6–O7 1.42, 1.93, 3.36; O7–H17 2.65, 1.30, 0.96


C=C/N=C1/CC=CN1C → CC/C=N\C1=NC=CC1 ([1,5] shift of a group)

Start (Å)
C 0.34 -1.32 -2.43
C -0.03 -1.90 -1.28
N 0.46 -1.59 -0.01
C 0.42 -0.44 0.53
C 1.18 -0.11 1.80
C 0.72 1.27 2.14
C -0.12 1.68 1.18
N -0.29 0.71 0.18
C -1.42 0.74 -0.73
H -0.01 -1.70 -3.37
H 1.03 -0.48 -2.44
H -0.67 -2.77 -1.31
H 0.96 -0.86 2.57
H 2.25 -0.16 1.60
H 1.02 1.85 2.99
H -0.64 2.61 1.08
H -1.10 0.75 -1.77
H -2.00 1.63 -0.52
H -2.06 -0.13 -0.58

Saddle point (Å), 263 kJ/mol above the start
C -0.15 -0.80 -2.22
C 0.21 -1.78 -1.31
N 0.77 -1.62 -0.09
C 0.77 -0.42 0.44
C 1.14 -0.20 1.89
C 0.75 1.23 2.08
C 0.31 1.69 0.89
N 0.37 0.73 -0.14
C -1.66 0.35 -0.85
H -0.66 -1.14 -3.12
H 0.29 0.17 -2.23
H -0.02 -2.81 -1.55
H 0.63 -0.90 2.56
H 2.21 -0.36 2.02
H 0.87 1.80 2.98
H -0.03 2.68 0.66
H -2.17 0.17 -1.78
H -1.74 1.37 -0.51
H -1.86 -0.40 -0.09

Product (Å), -31 kJ/mol from the start
C -0.83 -0.85 -1.74
C 0.38 -1.57 -1.23
N 1.20 -1.17 -0.34
C 1.07 0.09 0.24
C 1.00 0.25 1.73
C 0.97 1.75 1.83
C 1.05 2.23 0.59
N 1.12 1.21 -0.41
C -1.97 -0.90 -0.73
H -1.14 -1.31 -2.68
H -0.57 0.19 -1.96
H 0.58 -2.56 -1.63
H 0.12 -0.24 2.16
H 1.88 -0.20 2.19
H 0.90 2.31 2.75
H 1.07 3.26 0.27
H -2.86 -0.40 -1.12
H -1.69 -0.39 0.19
H -2.24 -1.93 -0.48

Changing bonds at start, saddle and product (Å; atoms numbered as listed): N8–C9 1.45, 2.18, 3.75; C1–C9 3.20, 2.34, 1.53


NCC(=C=O)CC(N)=S → NCC1CC(=S)NC1=O

Start (Å)
N -1.01 -0.40 2.42
C -1.04 -0.47 0.97
C -0.25 0.58 0.22
C 0.37 1.54 0.88
O 0.92 2.39 1.46
C -0.23 0.56 -1.29
C 0.56 -0.58 -1.90
N 1.63 -0.96 -1.19
S 0.16 -1.24 -3.35
H -0.08 -0.51 2.78
H -1.37 0.49 2.76
H -0.68 -1.46 0.67
H -2.08 -0.41 0.64
H -1.25 0.49 -1.67
H 0.19 1.49 -1.69
H 2.22 -1.68 -1.55
H 1.81 -0.54 -0.29

Saddle point (Å), 192 kJ/mol above the start
N -0.93 -0.05 2.59
C -1.24 -0.13 1.19
C -0.08 0.10 0.19
C 0.63 1.28 0.41
O 1.23 2.22 0.60
C -0.37 -0.04 -1.33
C 0.90 -0.53 -2.01
N 1.83 -0.86 -1.15
S 0.88 -0.58 -3.69
H -0.17 -0.66 2.86
H -0.73 0.89 2.91
H -1.60 -1.13 0.95
H -2.05 0.56 0.96
H -1.16 -0.78 -1.42
H -0.73 0.88 -1.79
H 2.65 -1.23 -1.63
H 0.82 -0.63 0.23

Product (Å), -142 kJ/mol from the start
N -0.90 0.40 2.43
C -1.17 0.18 1.02
C -0.05 -0.51 0.22
C 1.19 0.36 0.15
O 1.80 0.87 1.05
C -0.42 -0.77 -1.24
C 0.68 -0.13 -2.07
N 1.52 0.50 -1.19
S 0.85 -0.16 -3.68
H -0.84 -0.49 2.92
H -0.01 0.86 2.55
H -2.07 -0.41 0.92
H -1.37 1.15 0.56
H -0.50 -1.82 -1.50
H -1.36 -0.30 -1.51
H 2.32 1.03 -1.50
H 0.23 -1.43 0.74

Changing bonds at start, saddle and product (Å; atoms numbered as listed): N8–H17 1.01, 1.73, 3.02; C3–H17 2.40, 1.16, 1.09; C4–N8 3.48, 2.91, 1.39